Calculated reactions, lowest barriers found (gas phase, electronic energies; products apart; closed-shell steps only; from a machine-learned potential)

CCN(P)CCCO

| product | barrier (kJ/mol) | reaction energy (kJ/mol) | kind |
|---|---|---|---|
| C=CCO.CCNP | 290 ± 2 | +71 ± 2 |  |
| C=CCN(P)CC.O | 301 ± 2 | +48 ± 2 | loss of water |
| C=C.OCCCNP | 306 ± 2 | +78 ± 2 | loss of ethylene |
| CCN1CCCP1.O | 315 ± 9 | -54 ± 2 | loss of water |
| C=CO.CCN(C)P | 346 ± 9 | +83 ± 2 |  |
| C=O.CCN(P)CC | 394 ± 2 | +74 ± 2 | loss of formaldehyde |


CC1=C[C@@H]2CC[C@@]1(Br)CC2

| product | barrier (kJ/mol) | reaction energy (kJ/mol) | kind |
|---|---|---|---|
| C=C.CC1=C(Br)CCC=C1 | 254 ± 3 | +162 ± 3 | retro-[4+2] cycloaddition |
| C=CC1CCC(Br)=C(C)C1 | 357 ± 3 | +60 ± 3 |  |
| C=C[C@]1(Br)CCC=C[C@H]1C | 359 ± 3 | +69 ± 3 |  |